Calculated relative energies of isomers, kcal/mol (electronic energies, gas phase; best shapes found; from a machine-learned potential, ±0.4 kcal/mol)

isomer,energy
CCCC(C)C(=S)CBr,0.0
CCC/C(C)=C(/S)CBr,0.6
CC1(C(S)CBr)CCC1,8.1

---

isomer,energy
COC(=O)CCC(=O)[O-],0.0
CO/C([O-])=C/CC(=O)O,9.9
CO/C([O-])=C\CC(=O)O,15.2
COC(=O)C/C=C(\[O-])O,22.8
COC1([O-])COC(=O)C1,29.1
CO/C(O)=C\CC(=O)[O-],31.9